Lowest calculated barriers found (gas phase, electronic energies; relative to the pair in contact; products in contact; from a machine-learned potential, ±0.5 kcal/mol)

Reactant: C=C/C=N/C.[F-]
Product: C[N-]/C=C\CF
Barrier: 7.5 kcal/mol
Reaction energy: +1.5 kcal/mol

Reactant: C=C/C=N/C.[F-]
Product: C/N=C/F.[CH-]=C
Barrier: 53.9 kcal/mol
Reaction energy: +45.3 kcal/mol

Reactant: C=C/C=N/C.[F-]
Product: C=C[CH-]N=C.F
Barrier: 62.1 kcal/mol
Reaction energy: +1.1 kcal/mol

* * *

Reactant: C/N=C\F.[CH2-]C#N
Product: C/N=[C-]\F.CC#N
Barrier: 10.1 kcal/mol
Reaction energy: +1.8 kcal/mol

Reactant: C/N=C\F.[CH2-]C#N
Product: CC#N.[CH2-]/N=C\F
Barrier: 16.6 kcal/mol
Reaction energy: +7.3 kcal/mol

Reactant: C/N=C\F.[CH2-]C#N
Product: CN([CH-]F)CC#N
Barrier: 30.7 kcal/mol
Reaction energy: +20.0 kcal/mol